[1,3] hydrogen shift, calculated (electronic energies, gas phase; closed-shell steps only; ±0.6 kcal/mol)

(barrier, reaction energy; kcal/mol)
- CN1CC(CO)=C1C=C=O → C[NH+]1CC(CO)=C1C#C[O-]: 64.1, 24.5
- C[BH2-]OC(=[OH+])CCBr → C[BH2-][OH+]/C(O)=C\CBr: 91.4, 30.3
- C=CC(Cl)(Br)CC(=N)O → C=CC(Cl)(Br)/C=C(/N)O: 68.0, 11.8
- CO/C(=N/N)C(F)S → CO[C@H](N=N)[C@H](F)S: 77.7, 13.6
- CO/C=C/CN(O)C(C)=N → C=C(N)N(O)C/C=C/OC: 68.9, 9.0
- C=C(N)/C(=C/C)C(C)(C)NN → C/C=C(/C(C)=N)C(C)(C)NN: 66.5, -1.3
- CCC(O)(Cl)C#C/C=C/S → CCC(O)(Cl)C#CCC=S: 58.2, 3.4
- C/C=C/C(C)=C(\O)C(C)C → C/C=C/C(C)C(=O)C(C)C: 63.5, -8.1
- C=C=C=C(O)C(CC)CC → C=C=CC(=O)C(CC)CC: 44.8, -19.8
- C/C=N/C#CC(C)P → C=CNC#CC(C)P: 69.6, 5.8